Calculated barriers (gas phase, electronic energies; relative to separate molecules; ±2 kJ/mol)

Reactions of C1=CSCCN=1.C=C(O)NCl

| product | barrier (kJ/mol) | kind |
|---|---|---|
| O/C(CC1=CSCCN1)=N\Cl | -6 | addition |
| O=C(CC1=NCCSC1)NCl | 12 | addition |
| C=C(NCl)OC1=CSCCN1 | 85 | addition |


Reactions of C[BH2-]O/C(CO)=[O+]\C

| product | barrier (kJ/mol) | kind |
|---|---|---|
| C.CBOC(=O)CO | 226 | loss of methane |
| C[BH2-][OH+]C1(OC)CO1 | 272 |  |


Reactions of CC(=C\C=N)/N=C/Cl

| product | barrier (kJ/mol) | kind |
|---|---|---|
| C=C(/C=C\N)/N=C/Cl | 125 | [1,5] hydrogen shift |
| CC1=N[C@@H](Cl)[C@@H]1C=N | 146 | ring closure (ring of 4) |
| CC1(/N=C/Cl)C=CN1 | 178 | ring closure (ring of 4) |
| CC1(/C=C\N)N=C1Cl | 290 |  |